Calculated barriers (electronic energies, gas phase; from a machine-learned potential, ±4 kJ/mol)

# COC(O)(CC=O)c1ccc(N)cc1
  CO.Nc1ccc(C(=O)CC=O)cc1   Ea = 187 kJ/mol  (loss of methanol)
  C=O.NC1=CC/C(=C(/O)CC=O)C=C1   Ea = 284 kJ/mol  (loss of formaldehyde)